Isomers by computed energy, kcal/mol (gas phase, no zero-point energy; best shapes found; machine-learned potential)

C[C@@H]1SC[C@@H](O)[C@@H]1N  0.0
N[C@@H]1CCS[C@H]1CO  0.2 ± 0.6
CCSC(C=N)CO  14.7 ± 0.6
C[C@@H]1S[C@@H](CO)[C@@H]1N  14.8 ± 0.6

---

C=C1OCCC2=C1CC2  0.0
CC#CCC/C=C/C=O  4.6 ± 0.4
C=C1C2=CC[C@@H]2C[C@@H]1O  8.9 ± 0.4
C=C=C1CCC1CC=O  14.8 ± 0.4
C=COC(=C)C1=CCC1  17.8 ± 0.4

---

O=N[C@@H]1S[C@]12NC(=O)OC2=O  0.0
O=NC(S)C1=NC(=O)OC1=O  8.9 ± 0.8
O=C1N[C@@]2(ON3S[C@H]32)C(=O)O1  13.5 ± 0.8
O=C1N=C(C2SN2O)C(=O)O1  13.9 ± 0.8
O=C=N[C@@]1([C@H]2SN2O)OC1=O  42.6 ± 0.8

---

O=C/N=C(/C=C/F)CF  0.0
O=CN1C(CF)=CC1F  6.8 ± 0.6
O/C=N/C(F)C=C=CF  18.2 ± 0.6
FCC12C=C(F)N1CO2  38.6 ± 0.7
O/C=[N+]1/C(CF)=C[C-]1F  63.4 ± 0.6